Addition: 25 computed examples (electronic energies, gas phase; relative to separate molecules; closed-shell steps only)

(barrier, reaction energy; kJ/mol)
C=CC[SiH2]Cl.c1ccoc1 → Cl[SiH2]C/C=C\C1C=CCO1: 223 ± 3, -15 ± 3
CC#C[SiH2]Cl.c1cc[nH]c1 → C=C=C([SiH2]Cl)C1C=CNC1: 208 ± 3, 34 ± 3
Nc1ccccc1.[SiH3][SiH2]Cl → NC1=CCC=CC1[SiH2][SiH2]Cl: 180 ± 3, 6 ± 3
CC(=O)O.CC(C)[SiH2]Cl → CC(C)[Si@H](Cl)O[C@H](C)O: 133 ± 3, -124 ± 3
BO.C=C[SiH2]Cl → CC(BO)[SiH2]Cl: 47 ± 2, -157 ± 2
C=CC=C.COC[SiH2]Cl → C/C=C\C[SiH](Cl)COC: 138 ± 3, -134 ± 3
Cl[SiH2]C1CO1.c1ccoc1 → Cl[SiH2][C@H]1O[C@H]1[C@@H]1C=CCO1: 276 ± 3, -23 ± 3
BO.Cl[SiH2]c1cccs1 → OBC1CC=C([SiH2]Cl)S1: 130 ± 3, -55 ± 3
C=CC(=C)C.CO[SiH2]Cl → C=C[C@H](C)C[Si@@H](Cl)OC: 212 ± 3, -120 ± 3
O=C[SiH2]Cl.Oc1ccccc1 → O=C1C=CC=C[C@H]1[C@@H](O)[SiH2]Cl: 71 ± 3, -20 ± 3
Cl[SiH2]Br.Nc1ccccc1 → N[C@@H]1C=C[C@@H]([Si@H](Cl)Br)C=C1: 158 ± 3, 19 ± 3
C=CN(C)C.CO[SiH2]Cl → CC(CO[SiH2]Cl)N(C)C: 260 ± 3, -89 ± 3
C=CC(=C)C.[SiH3]Cl → C=CC(C)C[SiH2]Cl: 186 ± 2, -116 ± 2
C1=CCC=C1.F[SiH2]Cl → F[Si@H](Cl)[C@@H]1C=CCC1: 111 ± 3, -122 ± 2
C=CC=C.S[SiH2]Cl → C=CCC[SiH](S)Cl: 209 ± 2, -126 ± 2
COc1ccc([SiH2]Cl)cc1.F → COC1=CC=C([SiH2]Cl)CC1F: 264 ± 3, 71 ± 3
C=C(C)[SiH2]Cl.C=COC → C=C(CCCOC)[SiH2]Cl: 168 ± 3, -84 ± 3
Oc1ccccc1.[SiH3][SiH2]Cl → OC1([SiH]([SiH3])Cl)C=CCC=C1: 184 ± 3, 27 ± 3
CC(=O)[SiH2]Cl.c1ccncc1 → CC(=O)[Si@H](Cl)[C@@H]1C=CCN=C1: 159 ± 3, -3 ± 3
C=[N+](C)[O-].N#CC[SiH2]Cl → CN(O)C[SiH](Cl)CC#N: 100 ± 3, -114 ± 3
CS.Cl[SiH2]c1ccc(Cl)cc1 → CSC1CC([SiH2]Cl)=CC=C1Cl: 253 ± 9, 31 ± 3
C=CO.[SiH3]Cl → OCC[SiH2]Cl: 184 ± 2, -123 ± 2
C#[N+][O-].OCC[SiH2]Cl → C=NO[SiH](Cl)CCO: 82 ± 2, -255 ± 2
C=CC=C.[SiH3]Cl → C/C=C\C[SiH2]Cl: 121 ± 2, -134 ± 2
C=P.FC(F)(F)[SiH2]Cl → CP[SiH](Cl)C(F)(F)F: 131 ± 2, -170 ± 2